Lowest calculated barriers found (electronic energies, gas phase; reactants and products apart; from a machine-learned potential, ±0.6 kcal/mol)

# CC1=C2COC(N)=C(C1)O2
1. C=C1O[C@@]2(C(N)=O)C[C@@]12C; barrier 5 kcal/mol   energy change -51 kcal/mol
2. CC1=C2COC(=N)C(C1)O2; barrier 34 kcal/mol   energy change -37 kcal/mol
3. C[C@@H]1C[C@]23O[C@]12COC3=N; barrier 45 kcal/mol   energy change -29 kcal/mol
4. C=C1C[C@@]23O[C@@]12CO[C@@H]3N; barrier 46 kcal/mol   energy change -15 kcal/mol
5. CC1=C(CO)OC(=C=N)C1; barrier 53 kcal/mol   energy change -35 kcal/mol

# N/C=N/N1[SiH2]C1N
1. N=C[SiH2]/N=N/CN; barrier 42 kcal/mol   energy change -5 kcal/mol
2. N=CNN1[SiH2]C1N; barrier 51 kcal/mol   energy change +1 kcal/mol
3. N/[C-]=N/[NH+]1[SiH2]C1N; barrier 55 kcal/mol   energy change +46 kcal/mol

# CC1(C23N=S2N3)CS1.CSCC(C)O
1. CSC[C@@H](C)OC1([C@@]2(C)CS2)NSN1; barrier 41 kcal/mol   energy change +1 kcal/mol
2. CC1CS1.CSCC(C)OC12N=S1N2; barrier 95 kcal/mol   energy change +6 kcal/mol

# C=CCP(C)OC(C)=O
1. C=C/C=P/C.CC(=O)O; barrier 43 kcal/mol   energy change +30 kcal/mol
2. C=CCP=C.CC(=O)O; barrier 46 kcal/mol   energy change +37 kcal/mol
3. C=CC.C=POC(C)=O; barrier 48 kcal/mol   energy change +29 kcal/mol
4. CC1OCC=CP(C)O1; barrier 67 kcal/mol   energy change +16 kcal/mol
5. C=C=O.C=CCP(C)O; barrier 72 kcal/mol   energy change +35 kcal/mol
6. C=CCP(C)OC(=C)O; barrier 75 kcal/mol   energy change +26 kcal/mol